Retro-[4+2] cycloaddition, calculated (electronic energies, gas phase; products apart; closed-shell steps only; ±0.6 kcal/mol)

reaction energy in kcal/mol
C=C1CNSC=C1OC | C=C=C(C=S)OC.C=N | 48.5
C=C(C)C1=NOC=CC1 | C=C(C)C#N.C=CC=O | -18.6
CON1C(C)=C(C)OCC1Cl | C=CCl.CO/N=C(\C)C(C)=O | 8.1
CC1=NC(Cl)CNO1 | C=N.CC(=O)/N=C\Cl | -6.4
C[C@H]1C=NC[C@H]([SiH3])C1 | C=C[SiH3].C=N/C=C/C | 42.8
CC1=NC(Cl)CNO1 | C=N.CC(=O)/N=C/Cl | -5.1